Isomers, calculated energies in eV (gas phase, no zero-point energy; best shapes found; ±0.03 eV)

CCNC(C)/C=N/C  0.00
CC/N=C/C(C)NC  0.03
CC/N=C/CCNC  0.11
CCNCC/C=N/C  0.11
CCN[C@H]1C[C@@H]1NC  0.65

---

CC(=O)NCNC=O  0.00
CC(=O)NC/N=C/O  0.59
C=C(O)NCNC=O  1.13
C=NC(O)OC(C)=N  1.50
C=C(NCN)OC=O  1.57
C=C1NCNC(O)O1  1.67

---

COC(=N)CCOC=O  0.00
CO/C(=C/CO)NC=O  0.48
COC1=CCOC(O)N1  0.67
COC(=C/CO)/N=C/O  0.91
COC(=C/CO)/N=C\O  1.02
C[NH+]1C([O-])=CCOC1O  1.22
C[OH+]C1=CCOC(O)[N-]1  3.31

---

FC1=P(=S)NN=C1Cl  0.00
Fc1c(Cl)nnp1S  0.77
FC1C(Cl)=NN2SP12  1.05

---

CC(C)(S)C(=S)Cl  0.00
CC(=S)C(C)(S)Cl  0.09
C[C@]1(S)C[C@@]1(S)Cl  0.68

---

CS(=O)C(C=O)CC(N)=O  0.00
C[S+](O)/C(=C/[O-])CC(N)=O  0.23
CS(=O)C1CC(=N)OC1O  0.32
CS(=O)C(C=O)CC(=N)O  0.60
[CH2-][S+](O)C(C=O)CC(N)=O  1.21
[CH2-][S+]1OC(N)(O)CC1C=O  1.47